Substituent effects on [R]CN=C=O with methylamine (addition), computed (gas phase, electronic energies; relative to separate molecules; lowest routes found; from a machine-learned potential, ±0.6 kcal/mol)

R = cyano: CN.N#CCN=C=O → CN/C(O)=N\CC#N

barrier, reaction energy (kcal/mol)
- cyano  30.1  -11.4
- phenoxy  31.5  -8.6
- dimethylphosphino  34.3  -7.0
- ethyl  34.9  -5.7
- dimethylamino  35.4  -5.3